Calculated relative energies of isomers, eV (gas phase, no zero-point energy; best shapes found; machine-learned potential, ±0.018 eV)

isomer,energy
COC1=C2CC2CC(C)=C=C1,0.00
C=C(C)C#CC(OC)C1=CC1,0.99
CO[C@H]1C2=C=C(C)C[C@@H]3C[C@]231,1.49

isomer,energy
NC(=S)/C=C/Br,0.00
C#CC(N)(S)Br,1.60
NC1=C(Br)C1S,2.02
NC1(S)C=C1Br,2.19